Computed activation energies (gas phase, no zero-point energy; relative to separate molecules; ±3 kJ/mol)

reaction, barrier (kJ/mol)
C=C(C)SCCCC >> C=CCC.CC(C)=S  199
C=C(C)SCCCC >> C#CC.CCCCS  357
C=C(C)SCCCC >> C[C@H]1CCS[C@@H](C)C1  445
C=C(C)SCCCC >> CC1CCCCCS1  459
C=C=C=N[C@](C)(Cl)[C@@H](C)CO >> C=C(Cl)C(C)CO.C=CC#N  156
C=C=C=N[C@](C)(Cl)[C@@H](C)CO >> C/C(Cl)=C(/C)CO.C=CC#N  171
C=C=C=N[C@](C)(Cl)[C@@H](C)CO >> C=C=C=NC(C)(Cl)C(=C)C.O  302
C=C=C=N[C@](C)(Cl)[C@@H](C)CO >> C=C=CN1OC[C@H](C)[C@@]1(C)Cl  428
C=C(S)C(=O)O.S=C1CC(Br)=N1 >> C=C(S)C(=O)OC1(S)CC(Br)=N1  64
C=C(S)C(=O)O.S=C1CC(Br)=N1 >> OC1=C(S)CN2C(=S)CC2(Br)O1  77
C=C(S)C(=O)O.S=C1CC(Br)=N1 >> O=C(O)C(=S)CC1(Br)CC(=S)N1  78
C=C(S)C(=O)O.S=C1CC(Br)=N1 >> O=C(O)C(=[SH+])CC1([S-])CC(Br)=N1  95
C=C(S)C(=O)O.S=C1CC(Br)=N1 >> O=C(O)C(S)CN1C(=S)C=C1Br  160
BC=C=CC=C.CC(C#N)C#N >> BC=C=CCCN=C=C(C)C#N  176